Lowest calculated barriers found (electronic energies, gas phase; products apart; closed-shell steps only; machine-learned potential)

# ClC1=C(Br)CNC1
- ClC1C=C(Br)CN1: ΔE -6 ± 1 kcal/mol, barrier 72 ± 1 kcal/mol
- ClC1=CC(Br)NC1: ΔE -8 ± 1 kcal/mol, barrier 72 ± 1 kcal/mol
- C=NC/C(Br)=C/Cl: ΔE 14 ± 1 kcal/mol, barrier 76 ± 1 kcal/mol
- C=NC/C(Cl)=C/Br: ΔE 14 ± 1 kcal/mol, barrier 77 ± 1 kcal/mol
- ClC1=C(Br)CN=C1.[H][H]: ΔE 23 ± 1 kcal/mol, barrier 104 ± 1 kcal/mol  (loss of hydrogen)


# C=C[C@H](CCl)[C@@H](C)O
- C/C=C/CCl.CC=O: ΔE 13 ± 1 kcal/mol, barrier 45 ± 1 kcal/mol  (loss of acetaldehyde)
- C/C=C\CCl.CC=O: ΔE 15 ± 1 kcal/mol, barrier 50 ± 1 kcal/mol  (loss of acetaldehyde)
- C/C=C/CCl.C=CO: ΔE 22 ± 1 kcal/mol, barrier 61 ± 1 kcal/mol
- C/C=C\CCl.C=CO: ΔE 24 ± 1 kcal/mol, barrier 67 ± 1 kcal/mol
- C[C@H]1O[C@@H](C)[C@@H]1CCl: ΔE 4 ± 1 kcal/mol, barrier 67 ± 1 kcal/mol
- C[C@H]1O[C@H](C)C1CCl: ΔE 5 ± 1 kcal/mol, barrier 72 ± 1 kcal/mol
- C=C[C@H](Cl)C[C@@H](C)O: ΔE 0 ± 1 kcal/mol, barrier 75 ± 1 kcal/mol
- C[C@H]1OCC[C@@H]1CCl: ΔE -9 ± 1 kcal/mol, barrier 77 ± 1 kcal/mol


# CC1CC(S)=N[SiH2]1
- CC(C)[SiH2]N=C=S: ΔE -15 ± 1 kcal/mol, barrier 72 ± 1 kcal/mol
- CC1C=C(S)N[SiH2]1: ΔE 4 ± 1 kcal/mol, barrier 86 ± 1 kcal/mol
- CC(=[SiH2])CC(=N)S: ΔE 52 ± 1 kcal/mol, barrier 93 ± 1 kcal/mol


# COC[C@](C)(CN)[C@@H]1C=N1
- COC[C@]1(C)CN[C@@H]2N[C@@H]21: ΔE -23 ± 1 kcal/mol, barrier 35 ± 1 kcal/mol
- [C-]#[N+]CC(C)(CN)COC: ΔE -23 ± 1 kcal/mol, barrier 41 ± 1 kcal/mol
- C1=CN1.COC/C(C)=C\N: ΔE 56 ± 1 kcal/mol, barrier 68 ± 1 kcal/mol
- COCC1(C)C=N[CH-][NH2+]C1: ΔE 16 ± 1 kcal/mol, barrier 73 ± 1 kcal/mol  ([1,4] shift of a group)
- C=N.COC[C@@H](C)[C@@H]1C=N1: ΔE 23 ± 1 kcal/mol, barrier 104 ± 1 kcal/mol


# OC#CCOC1CO1
- C=C=C(O)OCC=O: ΔE -28 ± 1 kcal/mol, barrier 39 ± 1 kcal/mol
- C=C=C=O.OC1CO1: ΔE 0 ± 1 kcal/mol, barrier 51 ± 1 kcal/mol
- C=C=CO.O=C1CO1: ΔE -6 ± 1 kcal/mol, barrier 52 ± 1 kcal/mol
- O=CCOCC#CO: ΔE -16 ± 1 kcal/mol, barrier 54 ± 1 kcal/mol
- O=C=CCOC1CO1: ΔE -32 ± 1 kcal/mol, barrier 61 ± 1 kcal/mol
- CC(=O)OCC#CO: ΔE -45 ± 1 kcal/mol, barrier 65 ± 2 kcal/mol


# C=CN1CCONC1
- C=NOCC/N=C\C: ΔE 4 ± 1 kcal/mol, barrier 54 ± 1 kcal/mol
- C=CNCCON=C: ΔE 4 ± 1 kcal/mol, barrier 72 ± 1 kcal/mol
- C=CN(C=N)CCO: ΔE -38 ± 1 kcal/mol, barrier 73 ± 1 kcal/mol


# C=COC(F)=S
- C=CSC(=O)F: ΔE -18 ± 1 kcal/mol, barrier 45 ± 1 kcal/mol  ([1,3] shift of a group)
- C#C.O=C(F)S: ΔE 20 ± 1 kcal/mol, barrier 50 ± 1 kcal/mol  (loss of acetylene)
- O=CCC(F)=S: ΔE -6 ± 1 kcal/mol, barrier 59 ± 1 kcal/mol  ([1,3] shift of a group)
- C=CF.O=C=S: ΔE -16 ± 1 kcal/mol, barrier 65 ± 1 kcal/mol
- F[C@]12O[C@H]1CS2: ΔE 22 ± 1 kcal/mol, barrier 66 ± 1 kcal/mol


# C/C(=C/F)C(C)(C)C=S
- CC(C)=C(C)C(F)C=S: ΔE -1 ± 1 kcal/mol, barrier 45 ± 1 kcal/mol  ([1,3] shift of a group)
- C=C=CF.CC(C)=CS: ΔE 39 ± 1 kcal/mol, barrier 63 ± 1 kcal/mol


# C=C/C=N\C(C)/N=C/OCC
- C\C=C/N=C(C)\N=C\OCC: ΔE -10 ± 1 kcal/mol, barrier 35 ± 1 kcal/mol  ([1,5] hydrogen shift)
- C=CC/N=C/C.CCOC#N: ΔE 21 ± 1 kcal/mol, barrier 58 ± 1 kcal/mol
- C=C[C]NC(C)/N=C/OCC: ΔE 31 ± 1 kcal/mol, barrier 83 ± 1 kcal/mol  ([1,2] hydrogen shift)


# C/[O+]=C(/C=C/O)OC(C)=O
- COC1=CC(O)[O+]=C(C)O1: ΔE 9 ± 1 kcal/mol, barrier 16 ± 1 kcal/mol  (ring closure (ring of 6))
- C/[O+]=C(/C)OC(=O)/C=C/O: ΔE -1 ± 1 kcal/mol, barrier 49 ± 1 kcal/mol  ([1,5] shift of a group)
- C/[O+]=C1/CC(O)CC(=O)O1: ΔE -10 ± 1 kcal/mol, barrier 89 ± 1 kcal/mol


# CCC1=C(C(=O)Cl)SC(=O)C1
- C/C=C1\CC(=O)S\C1=C(\O)Cl: ΔE 17 ± 1 kcal/mol, barrier 39 ± 1 kcal/mol  ([1,5] hydrogen shift)
- C/C=C1/CC(=O)S/C1=C(/O)Cl: ΔE 18 ± 1 kcal/mol, barrier 42 ± 1 kcal/mol  ([1,5] hydrogen shift)
- C/C=C1/CC(=O)SC1=C=O.Cl: ΔE 32 ± 1 kcal/mol, barrier 49 ± 1 kcal/mol  (loss of hydrogen chloride)
- CCC1=CC(=O)SC1=C=O.Cl: ΔE 21 ± 1 kcal/mol, barrier 51 ± 1 kcal/mol  (loss of hydrogen chloride)
- CC/C(=C/C=O)C(=S)C(=O)Cl: ΔE 32 ± 1 kcal/mol, barrier 57 ± 1 kcal/mol
- CCC1=CC(=O)S/C1=C(\O)Cl: ΔE 10 ± 1 kcal/mol, barrier 82 ± 1 kcal/mol  ([1,5] hydrogen shift)


# C=CC1=C=NC(N)=CSC1
- NC1=CSCC2=CCC2=N1: ΔE -18 ± 1 kcal/mol, barrier 22 ± 1 kcal/mol  (ring closure (ring of 4))
- C=CC(=C)c1nc(N)cs1: ΔE -44 ± 1 kcal/mol, barrier 37 ± 2 kcal/mol  ([1,3] shift of a group)
- NC1=NC2=C3CS[C@H]1C[C@@H]32: ΔE 2 ± 1 kcal/mol, barrier 45 ± 1 kcal/mol